Calculated start, saddle point and product (gas phase, no zero-point energy; ±0.03 eV)

CN1PN2OC(=O)C12 → CN1C=C([O-])O[N+]#[PH]1 (ring opening)

Start (Å)
C -0.4 0.2 1.6
N -0.8 0.0 0.2
P -0.8 -1.5 -0.5
N 0.1 -0.6 -1.8
O 1.6 -0.8 -1.4
C 1.6 0.4 -0.7
O 2.5 0.9 -0.1
C 0.1 0.6 -0.8
H -1.1 -0.3 2.2
H 0.6 -0.0 1.8
H -0.6 1.3 1.8
H -2.0 -1.4 -1.2
H -0.3 1.5 -1.3

Saddle point (Å), 0.91 eV above the start
C -0.9 0.3 1.6
N -0.4 -0.1 0.3
P -0.4 -1.7 -0.5
N 0.2 -0.8 -1.9
O 1.7 -0.9 -1.6
C 1.8 0.3 -0.9
O 2.8 0.9 -0.7
C 0.4 0.7 -0.5
H -1.9 -0.1 1.7
H -0.2 0.0 2.4
H -1.0 1.4 1.5
H -1.8 -1.5 -0.9
H 0.3 1.7 -0.4

Product (Å), +0.44 eV from the start
C -1.1 0.6 1.4
N -0.3 0.0 0.4
P -0.1 -1.9 -0.4
N 0.2 -1.3 -1.9
O 1.6 -0.9 -1.8
C 1.7 0.3 -1.1
O 2.8 0.9 -1.0
C 0.6 0.8 -0.2
H -2.2 0.4 1.1
H -1.0 -0.0 2.3
H -0.9 1.6 1.6
H -1.5 -2.0 -0.7
H 0.7 1.8 0.1

Bond lengths, start to saddle to product (Å; atoms in order): N4-C8 1.51, 2.06, 2.71